NCCC(N)=O with 6 partners: lowest calculated barriers found (electronic energies, gas phase; reactants and products apart; machine-learned potential)

| partner | products | barrier (kcal/mol) | reaction energy (kcal/mol) |
|---|---|---|---|
| methylenetrimethylphosphorane | CP(C)(C)(C)O/C(N)=C/CN | 18.6 ± 0.8 | 1.4 ± 0.8 |
| dimethylamine | CN(C)C(N)(O)CCN | 38.4 ± 0.6 | 3.2 ± 0.6 |
| pyridine | N=C(O)CCN.c1ccncc1 | 24.5 ± 0.8 | 13.1 ± 0.8 |
| vinyl alcohol | NCCC(N)(O)CC=O | 28.4 ± 0.6 | -3.9 ± 0.6 |
| hydrazine | N=C(O)CCN.NN | 22.8 ± 0.6 | 13.1 ± 0.6 |
| 1-methoxybutadiene | CC/C=C\OC.N/C=C\C(N)=O | 51.7 ± 2.2 | -8.4 ± 0.8 |